Computed reactions and barriers (gas phase, electronic energies; products apart; closed-shell steps only; from a machine-learned potential)

OB(OC[c:2]1ccc(C(F)(F)F)c[cH:3]1)[OH:1] → OB1OC[C@H:2]2C=CC(C(F)(F)F)=C[C@@H:3]2[O:1]1 (rearrangement): broken O1-H4; formed O1-C3, C2-H4; Ea = 363 ± 4 kJ/mol; reaction energy 97 ± 4 kJ/mol

OB(O)O[CH2:1]C[NH2:2] → OB(O)O[CH-:1]C[NH3+:2] ([1,3] hydrogen shift): broken C1-H3; formed N2-H3; Ea = 292 ± 2 kJ/mol; reaction energy 273 ± 2 kJ/mol

N[CH2:3][CH2:1][O:2]B(O)O → N[CH:3]([CH3:1])[O:2]B(O)O (rearrangement): broken C1-O2, C3-H4; formed C1-H4, O2-C3; Ea = 311 ± 2 kJ/mol; reaction energy -32 ± 2 kJ/mol

NC[CH2:1][O:2][B:3](O)O → NC[CH:1]=[O:2].O[BH:3]O (fragmentation): broken C1-H4, O2-B3; formed B3-H4; Ea = 319 ± 2 kJ/mol; reaction energy 211 ± 2 kJ/mol

N[CH2:3][CH2:1][O:2]B(O)O → N[CH:3]=[CH2:1].OB(O)[OH:2] (fragmentation): broken C1-O2, C3-H4; formed O2-H4; Ea = 319 ± 2 kJ/mol; reaction energy 85 ± 2 kJ/mol

OB(O)O[CH2:1][CH2:2][NH2:3] → OB(O)O[CH:1]=[CH2:2].[NH3:3] (loss of ammonia): broken C1-H4, C2-N3; formed N3-H4; Ea = 319 ± 2 kJ/mol; reaction energy 54 ± 2 kJ/mol

OB(O)O[CH2:1][CH2:2][NH2:3] → OB(O)O[CH3:1].[CH2:2]=[NH:3] (fragmentation): broken C1-C2, N3-H4; formed C1-H4; Ea = 453 ± 2 kJ/mol; reaction energy 101 ± 2 kJ/mol

OB(OC[C:2]#[CH:3])[OH:1] → OB1OC[C:2](=[CH2:3])[O:1]1 (rearrangement): broken O1-H4; formed O1-C2, C3-H4; Ea = 261 ± 2 kJ/mol; reaction energy -108 ± 2 kJ/mol

OB(O)[O:2][CH2:1]C#[CH:3] → OB(O)[O:2][CH:3]=C=[CH2:1] ([1,3] shift of a group): broken C1-O2; formed O2-C3; Ea = 312 ± 2 kJ/mol; reaction energy -15 ± 2 kJ/mol

O[B:1](OC[C:3]#[CH:4])[OH:2] → O[B:1]1OC/[C:3]1=[CH:4]/[OH:2] (rearrangement): broken B1-O2; formed B1-C3, O2-C4; Ea = 382 ± 2 kJ/mol; reaction energy 81 ± 2 kJ/mol

OB(O)[O:2][CH2:1][C:3]#[CH:4] → OB(O)[O:2][C:3]1=[CH:4][CH2:1]1 (rearrangement): broken C1-O2; formed C1-C4, O2-C3; Ea = 389 ± 9 kJ/mol; reaction energy 66 ± 2 kJ/mol

OB(OC[C:2]#[N:3])[OH:1] → OB1OC[C:2](=[NH:3])[O:1]1 (rearrangement): broken O1-H4; formed O1-C2, N3-H4; Ea = 258 ± 2 kJ/mol; reaction energy -23 ± 2 kJ/mol

OB(OCC#[N:2])[OH:1] → OB1OC[C][NH:2][O:1]1 (rearrangement): broken O1-H3; formed O1-N2, N2-H3; Ea = 309 ± 2 kJ/mol; reaction energy 280 ± 2 kJ/mol

O[B:1](OC[C:3]#[N:4])[OH:2] → O[B:1]1OC[C:3]([OH:2])=[N:4]1 (rearrangement): broken B1-O2; formed B1-N4, O2-C3; Ea = 442 ± 2 kJ/mol; reaction energy 16 ± 2 kJ/mol

OB(O)OC[CH2:1][CH2:2][OH:3] → OB(O)OC[CH:1]=[CH2:2].[OH2:3] (loss of water): broken C1-H4, C2-O3; formed O3-H4; Ea = 299 ± 2 kJ/mol; reaction energy 54 ± 2 kJ/mol

OC[CH2:3][CH2:1][O:2]B(O)O → OB(O)[OH:2].OC[CH:3]=[CH2:1] (fragmentation): broken C1-O2, C3-H4; formed O2-H4; Ea = 305 ± 2 kJ/mol; reaction energy 97 ± 2 kJ/mol

O[B:2](O)[O:1]CC[CH2:3]O → O[B:2](O)[CH:3](O)CC[OH:1] (rearrangement): broken O1-B2, C3-H4; formed O1-H4, B2-C3; Ea = 365 ± 2 kJ/mol; reaction energy 103 ± 2 kJ/mol

OB(O)OC[CH2:1][CH2:2][OH:3] → OB(O)OC[CH3:1].[CH2:2]=[O:3] (loss of formaldehyde): broken C1-C2, O3-H4; formed C1-H4; Ea = 397 ± 2 kJ/mol; reaction energy 79 ± 2 kJ/mol

O=[N+:4]([CH2:1][O:2][B:3](O)O)[O-:5] → O=[N:4][O:5][B:3](O)O.[CH2:1]=[O:2] (loss of formaldehyde): broken C1-N4, O2-B3; formed B3-O5; Ea = 113 ± 2 kJ/mol; reaction energy 87 ± 2 kJ/mol

[O-][N+:2](COB(O)[OH:1])=[O:3] → [O-][N+:2]1([OH:3])COB(O)[O:1]1 (rearrangement): broken O1-H4; formed O1-N2, O3-H4; Ea = 209 ± 2 kJ/mol; reaction energy 178 ± 2 kJ/mol

O=[N+:2]([CH2:1]OB(O)O)[O-:3] → O=[N:2][O:3][CH2:1]OB(O)O ([1,2] shift of a group): broken C1-N2; formed C1-O3; Ea = 213 ± 2 kJ/mol; reaction energy -17 ± 2 kJ/mol

O=[N+]([CH2:1]OB(O)O)[O-:2] → [O-]/[N+](=[CH:1]\OB(O)O)[OH:2] ([1,3] hydrogen shift): broken C1-H3; formed O2-H3; Ea = 272 ± 2 kJ/mol; reaction energy 43 ± 2 kJ/mol